Isomers by computed energy, kcal/mol (gas phase, electronic energies; best shapes found; from a machine-learned potential)

isomer,energy
CN[SiH](Br)CC=O,0
CN[SiH](Br)/C=C/O,7 ± 1
CN1[C@H](CO)[Si@@H]1Br,44 ± 1

isomer,energy
CC1=CC(=O)CCO1,0
C=C/C(O)=C\C(C)=O,14 ± 1
C=C1C=C(O)CCO1,15 ± 1
CC1=CC(O)=CCO1,16 ± 1
CC1C=C(O)C=CO1,17 ± 1
C[C@]12C[C@@]1(O)C=CO2,32 ± 1

isomer,energy
C=C1C=C(O)OCC(=O)C1=S,0
C=C(C=C=O)C(=S)C(=O)CO,2 ± 1
CC(=C=C=O)C(=S)C(=O)CO,18 ± 1
C=C(C#CO)C(=S)C(=O)CO,35 ± 1
OCC12OCC(=C=C1O)C2=S,83 ± 1

isomer,energy
F/C=C1/C=NCC1,0
C=N[C@]12C[C@H]1[C@H]2F,45 ± 1
C=N[C@H]1C(=C)[C@H]1F,49 ± 1
C=CC(F)[C]N=C,50 ± 1

isomer,energy
C[C@@H]1O[C@H](NS)C[C@@H]1C(F)=S,0
C[C@H](O)[C@@H]1C=CN(S)[C@]1(F)S,4 ± 1
C[C@H](O)[C@H](C/C=N\S)C(F)=S,8 ± 1
C[C@H](O)[C@H](C/C=[NH+]\[S-])C(F)=S,10 ± 1
C[C@H](O)[C@@H]1C[C@H](N=S)S[C@H]1F,12 ± 2
CC(O)/C(C/C=N\S)=C(/F)S,17 ± 1
C[C@H](O)[C@H](CCN=S)C(F)=S,24 ± 2
C=CN(S)S/C(F)=C/C(C)O,33 ± 1

isomer,energy
C=C(C=O)C(N)N,0
C[C@]1(C=O)N[C@H]1N,9 ± 1
NC(N)C1=COC1,29 ± 1
NC(N)C1=CC1O,41 ± 1